Calculated relative energies of isomers, kcal/mol (gas phase, electronic energies; best shapes found)

O=[N+]([O-])Nc1cccc(CF)c1 < [O-]/[N+](O)=N\c1cccc(CF)c1 < N=C1C=CC=C(CF)C1ON=O < N=C1C=C(CF)C=CC1ON=O < N=[N+]([O-])Oc1cccc(CF)c1
0.0, 6.6 ± 0.8, 13.2 ± 0.8, 13.4 ± 0.8, 13.8 ± 0.8

C/C=C1\CNP1 < CC#CCNP < C=C=[C-]C[NH2+]P
0.0, 13.3 ± 0.4, 76.3 ± 0.4

C=C1N=C(C)C(=O)N1 < C#C/N=C(/C)C(N)=O < CC1=C([O-])[NH2+]C=C=N1
0.0, 41.8 ± 0.6, 90.5 ± 0.6

CNC(O)C(C)(C)N=P < C/N=C/C(C)(C)N(O)P < CNC1ON(P)C1(C)C < CNC([O-])C(C)(C)[N+]#[PH2]
0.0, 32.1 ± 0.6, 39.0 ± 0.6, 69.7 ± 2.1

C=C1CCC(=N)N1 < CC/C(C)=N/C#N < CC/C(C)=N\C#N < C=C(CC)NC#N < C=C1N[C]NC1C
0.0, 8.1 ± 0.5, 8.4 ± 0.5, 15.4 ± 0.5, 29.9 ± 0.5

CB1CC[SiH](Cl)O1 < ClB1CCC[SiH2]O1 < Cl[SiH2]OB1CCC1 < ClCB1CC[SiH2]O1 < C=C[SiH2]OBCCl < ClCBO[SiH]1CC1 < CC[SiH2]OB=CCl < OB(CCl)CC=[SiH2]
0.0, 11.3 ± 0.5, 33.6 ± 0.5, 43.7 ± 0.5, 69.6 ± 0.5, 79.9 ± 0.5, 91.0 ± 0.5, 106.6 ± 0.5

Fc1cccc(CCCl)c1 < FC1=C[C@]2(C=CC1)C[C@H]2Cl < FC1=C=C(CCCl)C=CC1
0.0, 40.2 ± 0.7, 73.9 ± 0.7

CCC(=O)C1=NCCC1SC < C=N/C(C(=O)CC)=C(\C)SC < C=NC1=C(C)SC1(CC)OC < C#[N+]/C(=C(\[O-])CC)C(C)SC
0.0, 21.8 ± 0.8, 33.5 ± 0.8, 44.8 ± 0.8

CB(C)C(=O)C(C)=C=S < CSC#CC(=O)B(C)C < COC(=C=C=S)B(C)C < C/[O+]=C(/C)[B-](C)=C=C=S < CCBC(=C=C=S)OC
0.0, 20.9 ± 0.6, 22.1 ± 0.6, 32.7 ± 0.6, 37.9 ± 0.6

CC(C)/C([SiH3])=N/O < CC(C)=CN(O)[SiH3] < CC(C)/C([SiH3])=[NH+]/[O-] < CC(C)C([SiH3])N=O
0.0, 3.0 ± 0.5, 8.7 ± 0.5, 17.2 ± 0.5